Calculated reactions (gas phase, no zero-point energy; products apart; machine-learned potential, ±2 kJ/mol)

C/[CH:1]=C(\N)[O:2][PH:3]C → C[CH:1](C(N)=[O:2])[PH:3]C ([1,3] shift of a group): broken O2–P3; formed C1–P3; reaction energy -80 kJ/mol, barrier 140 kJ/mol

C/[CH:1]=C(\N)[O:2][PH:3][CH3:4] → C[CH2:1]C(N)=[O:2].[PH:3]=[CH2:4] (fragmentation): broken O2–P3, C4–H5; formed C1–H5; reaction energy 42 kJ/mol, barrier 153 kJ/mol

C/C=C(\[NH2:1])[O:2][PH:3]C → C/C=C(\[NH2+:1][PH:3]C)[O-:2] ([1,3] shift of a group): broken O2–P3; formed N1–P3; reaction energy 120 kJ/mol, barrier 154 kJ/mol

C/C=[C:1](\[NH2:2])[O:3]PC → CC=[C:1]=[NH:2].CP[OH:3] (fragmentation): broken C1–O3, N2–H4; formed O3–H4; reaction energy 97 kJ/mol, barrier 255 kJ/mol

ClC1CC[C:3](=[O:4])O/[C:2](=C\[NH2:1])C1 → Cl[C@@H]1CC[C@:3]2([OH:4])O[C@:2]2(C=[NH:1])C1 (rearrangement): broken N1–H5; formed C2–C3, O4–H5; reaction energy 77 kJ/mol, barrier 133 kJ/mol